Substituent effects on [R]C=CSCC=C, computed (electronic energies, gas phase; closed-shell steps only; lowest routes found)

R = methylsulfonyl: C=CCS/C=C/S(C)(=O)=O → CS(=O)(=O)C1CC=CSC1

barrier, kcal/mol
C=CCS/C=C/N → NC1CC=CSC1: 60.9 ± 0.5
C=CCS/C=C/S → SC1CC=CSC1: 61.0 ± 0.5
C#C/C=C/SCC=C → C#CC1CC=CSC1: 61.3 ± 0.6
C=CCS/C=C/C(C)=O → CC(=O)C1CC=CSC1: 61.3 ± 0.6
C=CCS/C=C/SC → CSC1CC=CSC1: 61.7 ± 0.6
C=CCS/C=C/[Si](C)(C)C → C[Si](C)(C)C1CC=CSC1: 61.7 ± 0.7
C=CCS/C=C/CO → OCC1CC=CSC1: 62.0 ± 0.6
C=CCS/C=C/C(N)=O → NC(=O)C1CC=CSC1: 62.2 ± 0.6
C=CCS/C=C/Oc1ccccc1 → C1=CSCC(Oc2ccccc2)C1: 62.2 ± 0.9
C=C/C=C/SCC=C → C=CC1CC=CSC1: 62.4 ± 0.6
C=CCS/C=C/C(=O)O → O=C(O)C1CC=CSC1: 62.4 ± 0.6
C=CCS/C=C/C=O → O=CC1CC=CSC1: 62.7 ± 0.6
C=CCS/C=C/S(C)(=O)=O → CS(=O)(=O)C1CC=CSC1: 62.8 ± 0.7
C=CCS/C=C/S(C)=O → CS(=O)C1CC=CSC1: 63.2 ± 0.6
C=CCS/C=C/C(C)(C)C → CC(C)(C)C1CC=CSC1: 63.2 ± 0.7
C=CCS/C=C/CCl → ClCC1CC=CSC1: 63.2 ± 0.6
C=CCS/C=C/O → OC1CC=CSC1: 63.3 ± 0.5
C=CCS/C=C/CC#N → N#CCC1CC=CSC1: 63.5 ± 0.6
C=CCS/C=C/C → CC1CC=CSC1: 63.5 ± 0.5
C=CCS/C=C/P(C)C → CP(C)C1CC=CSC1: 63.5 ± 0.6
C=CCSC=C → C1=CSCCC1: 63.8 ± 0.4
C=CCS/C=C/CC(=O)O → O=C(O)CC1CC=CSC1: 63.8 ± 0.7
C=CCS/C=C/C(F)(F)F → FC(F)(F)C1CC=CSC1: 64.0 ± 0.7
C=CCS/C=C/C(F)F → FC(F)C1CC=CSC1: 64.1 ± 0.6
C=CCS/C=C/CN → NCC1CC=CSC1: 64.7 ± 0.6
C=CCS/C=C/C1CO1 → C1=CSC[C@H]([C@H]2CO2)C1: 65.5 ± 0.6